Easiest reactions found, calculated (electronic energies, gas phase; relative to separate molecules; from a machine-learned potential, ±4 kJ/mol)

From N#CCc1ccco1.c1ccncc1

| product | barrier (kJ/mol) | reaction energy (kJ/mol) |
|---|---|---|
| N#CCC1=C[C@H]2[C@H]3C=C[C@H](N=C3)[C@H]2O1 | 144 | 30 |
| N#CC[C@]12C=C[C@H](O1)[C@H]1C=CC=N[C@H]12 | 155 | 63 |
| N#CC[C@]12OC=C[C@H]1[C@@H]1C=C[C@H]2C=N1 | 158 | 31 |
| C1=C[C@H]2N=C[C@@H]1N=C2Cc1ccco1 | 176 | 66 |
| C(=Cc1ccco1)=NC1C=NC=CC1 | 274 | 153 |